Computed activation energies (gas phase, no zero-point energy; relative to separate molecules; ±0.6 kcal/mol)

From CCCC1=NC(S)=CC1

| product | barrier (kcal/mol) |
|---|---|
| CCCC1C=CC(S)=N1 | 29.1 |
| CCCC1=CCC(S)=N1 | 32.4 |
| CCCC1=[NH+]C([S-])=CC1 | 33.9 |
| CCCC1=NC(=S)CC1 | 56.4 |
| SC1=NC2(CCC2)CC1 | 67.8 |
| C[C@@H]1C[C@]12CCC(S)=N2 | 68.3 |

---

From C=CP(C)C.C=N/C=N/CN

| product | barrier (kcal/mol) |
|---|---|
| CP(C)CCCN=C=NCN | 30.9 |
| C=CP(C)CC/N=C\NCN | 41.0 |
| C=CP(C)CCN/C=N/CN | 78.1 |

---

From C=CC1(Cl)CN1.COC1=CSC1

| product | barrier (kcal/mol) |
|---|---|
| COC1=CS[C@@H]1[C@H](C)[C@@]1(Cl)CN1 | 35.0 |
| COC1=CS[C@@H]1CC[C@]1(Cl)CN1 | 35.4 |